Calculated reactions (electronic energies, gas phase)

reactant: N=C1CNSCS1
product: [CH2-][S+]1NCC(=N)S1
barrier: 52.6 ± 2.1 kcal/mol

reactant: N=C1CNSCS1
product: N#CCNSCS
barrier: 59.1 ± 0.5 kcal/mol

reactant: N=C1CNSCS1
product: NC12CN1SCS2
barrier: 61.8 ± 0.5 kcal/mol

reactant: N=C1CNSCS1
product: NC1=CNSCS1
barrier: 63.1 ± 0.5 kcal/mol

reactant: N=C1CNSCS1
product: N=C(CN)SC=S
barrier: 68.4 ± 2.1 kcal/mol

reactant: N=C1CNSCS1
product: N=C=CNSCS
barrier: 74.9 ± 0.5 kcal/mol

reactant: N=C1CNSCS1
product: CNSCSC#N
barrier: 99.5 ± 0.5 kcal/mol

* * *

reactant: B/C(N)=C(F)/C=C\CN
product: BC(=N)/C(F)=C\CCN
barrier: 33.1 ± 0.6 kcal/mol

* * *

reactant: NCSC(=S)PN
product: C=N.NPC(=S)S
barrier: 29.1 ± 0.5 kcal/mol

reactant: NCSC(=S)PN
product: NCS/C(S)=P\N
barrier: 40.4 ± 0.6 kcal/mol

reactant: NCSC(=S)PN
product: NC[SH+]/C([S-])=P/N
barrier: 50.9 ± 0.5 kcal/mol

* * *

reactant: C=C(F)CC(CO)CO
product: C[C@]1(F)C[C@H](CO)CO1
barrier: 54.7 ± 0.6 kcal/mol

reactant: C=C(F)CC(CO)CO
product: C=C=CC(CO)CO.F
barrier: 78.0 ± 0.6 kcal/mol

reactant: C=C(F)CC(CO)CO
product: OC[C@H]1COC[C@@H](F)C1
barrier: 80.4 ± 0.7 kcal/mol

reactant: C=C(F)CC(CO)CO
product: OC[C@H]1COC[C@H](F)C1
barrier: 82.6 ± 0.7 kcal/mol

reactant: C=C(F)CC(CO)CO
product: C=C(F)CCCO.C=O
barrier: 95.6 ± 0.7 kcal/mol

reactant: C=C(F)CC(CO)CO
product: C=C(F)CCC(O)CO
barrier: 101.8 ± 0.7 kcal/mol

* * *

reactant: CCOC(C)(O)CC
product: CCC(C)=O.CCO
barrier: 44.1 ± 0.3 kcal/mol

reactant: CCOC(C)(O)CC
product: C=C(O)CC.CCO
barrier: 67.4 ± 0.3 kcal/mol

reactant: CCOC(C)(O)CC
product: C=C.CCC(C)(O)O
barrier: 70.7 ± 0.3 kcal/mol

reactant: CCOC(C)(O)CC
product: C.CCOC(=O)CC
barrier: 78.6 ± 0.3 kcal/mol

reactant: CCOC(C)(O)CC
product: CC.CCOC(C)=O
barrier: 81.0 ± 0.3 kcal/mol

* * *

reactant: CN/C(=C\C1CC1)OC
product: CC/C=C/C(=N/C)OC
barrier: 44.4 ± 0.6 kcal/mol